Easiest reactions found, calculated (gas phase, electronic energies; products apart; ±0.7 kcal/mol)

Start: C#C[C@@](N)(CC)[C@@](C)(O)Cl
1. C#CC(N)(CC)C(C)=O.Cl; barrier 36.2 kcal/mol, energy change +9.4 kcal/mol  (loss of hydrogen chloride)
2. C#CC(=N)CC.CC(O)Cl; barrier 105.9 kcal/mol, energy change +18.9 kcal/mol